Calculated reactions, lowest barriers found (gas phase, no zero-point energy; products apart; from a machine-learned potential, ±0.5 kcal/mol)

From N=C/C=C/B(O)O
1. N/C=C\C1OB1O; ΔE = 33.3 kcal/mol; barrier 47.2 kcal/mol
2. C=CC=N.O=BO; ΔE = 25.4 kcal/mol; barrier 67.8 kcal/mol
3. NC=C=CB(O)O; ΔE = 12.0 kcal/mol; barrier 72.6 kcal/mol  ([1,3] hydrogen shift)
4. N=CCC1OB1O; ΔE = 34.3 kcal/mol; barrier 73.2 kcal/mol